N#CCCC(=O)Cl with 6 partners: lowest calculated barriers found (gas phase, no zero-point energy; relative to separate molecules; ±3 kJ/mol)

| partner | products | barrier (kJ/mol) | reaction energy (kJ/mol) |
|---|---|---|---|
| vinyl alcohol | N#CCCC(O)(Cl)CC=O | 90 | -75 |
| ozone | O=C(Cl)CCC1=NOOO1 | 78 | -81 |
| formic acid | N#CCCC(O)(Cl)OC=O | 67 | -5 |
| hydrogen chloride | N#CCCC(O)(Cl)Cl | 152 | -1 |
| imidazole | N#CCC[C@]1(Cl)O[C@@H]2N=C[C@H]1N2 | 127 | +77 |
| isoprene | C=CC(C)(Cl)CC(=O)CCC#N | 131 | -64 |